Addition: 6 computed examples (electronic energies, gas phase; relative to separate molecules; closed-shell steps only; ±0.04 eV)

(reaction energy, barrier; eV)
CO/N=C(/S)Br.NC(O)C#CS → CON[C@](S)(Br)SC#C[C@@H](N)O: -0.42, 1.41
C=C(O)C[SiH3].CC1C=C1CCl → C[C@H]1[C@H](CCl)[C@H]1C/C(O)=C/[SiH3]: -2.30, 0.98
C=C(C)/C=N/Cl.CCC(C)PN → CCC(C)P(N)N(Cl)C=C(C)C: -1.09, 1.33
C#CC=N.CNC1=CCC1 → C=C(C=N)C1CC/C1=N/C: -2.14, 1.37
CNCCP.CS/C=N/CN → CNCCPC(NCN)SC: -0.70, 1.66
C=CSC(O)S.C[C@@H](F)[C@H](C)O → C[C@H](O)[C@H](F)CCCS[C@@H](O)S: -0.93, 3.94